Easiest reactions found, calculated (electronic energies, gas phase; reactants and products apart; closed-shell steps only)

**N=C(F)C(=O)CO**
1. O=C(F)CO.[C-]#[NH+]; barrier 216 ± 2 kJ/mol; energy change 72 ± 2 kJ/mol
2. OCC1(O)N=C1F; barrier 234 ± 2 kJ/mol; energy change 152 ± 2 kJ/mol
3. F.N#CC(=O)CO; barrier 248 ± 2 kJ/mol; energy change 32 ± 2 kJ/mol  (loss of hydrogen fluoride)
4. N=C(F)C1(O)CO1; barrier 251 ± 2 kJ/mol; energy change 68 ± 2 kJ/mol
5. C=O.NC(F)=C=O; barrier 252 ± 2 kJ/mol; energy change 194 ± 2 kJ/mol  (loss of formaldehyde)
6. NC1(F)OCC1=O; barrier 281 ± 2 kJ/mol; energy change 37 ± 2 kJ/mol
7. N=C(F)/C(O)=C\O; barrier 306 ± 2 kJ/mol; energy change 2 ± 2 kJ/mol  ([1,3] hydrogen shift)
8. O=C1[C@H](O)N[C@H]1F; barrier 310 ± 2 kJ/mol; energy change 67 ± 2 kJ/mol

**BrC1CSCO1.NNC1CBO1**
1. C[C@H](NN)OB[C@H]1SCO[C@H]1Br; barrier 215 ± 4 kJ/mol; energy change -89 ± 4 kJ/mol
2. NN[C@H]1CCO[C@@H](Br)CSBO1; barrier 225 ± 4 kJ/mol; energy change -147 ± 4 kJ/mol

**C[C@H]1CC2=N[C@]1(O)CO2**
1. C[C@@H](CC#N)[C@H](O)C=O; barrier 65 ± 3 kJ/mol; energy change -315 ± 3 kJ/mol
2. C[C@H]1C[C@@]12N=C(O)CO2; barrier 75 ± 3 kJ/mol; energy change -244 ± 3 kJ/mol  ([1,3] shift of a group)
3. C=[O+][C-]1CC(C)C(O)=N1; barrier 111 ± 3 kJ/mol; energy change -95 ± 3 kJ/mol  (ring opening)
4. C[C@H]1C=C2N[C@]1(O)CO2; barrier 217 ± 9 kJ/mol; energy change 11 ± 3 kJ/mol  ([1,3] hydrogen shift)

**C=C(C)C(O)COC**
1. COCC1OC1(C)C; barrier 279 ± 1 kJ/mol; energy change 33 ± 1 kJ/mol
2. C=C(C)/C=C/OC.O; barrier 302 ± 1 kJ/mol; energy change 23 ± 1 kJ/mol  (loss of water)
3. C=CC.COCC=O; barrier 372 ± 2 kJ/mol; energy change 78 ± 1 kJ/mol  (loss of propene)
4. C=C(C)C=O.COC; barrier 408 ± 1 kJ/mol; energy change 53 ± 1 kJ/mol

**CCC(Br)(C#N)B(C)N**
1. CCC(Br)=C=NB(C)N; barrier 205 ± 3 kJ/mol; energy change 50 ± 3 kJ/mol  ([1,3] shift of a group)
2. Br.C/C=C(\C#N)B(C)N; barrier 219 ± 3 kJ/mol; energy change 50 ± 3 kJ/mol  (loss of hydrogen bromide)
3. C/C=C(/Br)C#N.CBN; barrier 276 ± 3 kJ/mol; energy change 153 ± 3 kJ/mol
4. CCC1(Br)B(C)NC1=N; barrier 320 ± 3 kJ/mol; energy change 83 ± 3 kJ/mol
5. C.CCC(Br)(B=N)C#N; barrier 357 ± 3 kJ/mol; energy change 176 ± 3 kJ/mol  (loss of methane)
6. CB=N.CCC(Br)C#N; barrier 379 ± 3 kJ/mol; energy change 156 ± 3 kJ/mol

**CO/C(N)=C\C(C)O**
1. C.C/C(O)=C/C(N)=O; barrier 222 ± 9 kJ/mol; energy change -143 ± 2 kJ/mol  (loss of methane)
2. COC(=N)CC(C)O; barrier 239 ± 2 kJ/mol; energy change -67 ± 2 kJ/mol  ([1,3] hydrogen shift)
3. CC(O)C=C=N.CO; barrier 240 ± 2 kJ/mol; energy change 104 ± 2 kJ/mol  (loss of methanol)
4. CO[C@]1(N)C[C@@H](C)O1; barrier 266 ± 2 kJ/mol; energy change -8 ± 2 kJ/mol
5. COC(C)/C=C(/N)O; barrier 303 ± 2 kJ/mol; energy change -28 ± 2 kJ/mol
6. CC=C=C(N)OC.O; barrier 327 ± 2 kJ/mol; energy change 112 ± 2 kJ/mol  (loss of water)
7. C.CO/C(N)=C\C=O; barrier 363 ± 9 kJ/mol; energy change 18 ± 2 kJ/mol  (loss of methane)